Computed reactions, easiest found (gas phase, electronic energies; products apart)

C#CC(=C=NCO)CNC

| product | reaction energy (kcal/mol) | barrier (kcal/mol) |
|---|---|---|
| C#CC(C#N)CNC.C=O | -4 ± 1 | 29 ± 1 |
| C#CC(=C=N)CNC.C=O | 18 ± 1 | 56 ± 1 |
| C#CC(C#N)(CO)CNC | -23 ± 1 | 63 ± 2 |